Computed reactions, easiest found (gas phase, electronic energies; products apart, ions in contact; closed-shell steps only)

{
 "reactant": "C[C@H](S)N1CS[C@@]1(F)Br",
 "reactions_ev": [
  {
   "product": "CC([S-])[NH+]1CSC1(F)Br",
   "barrier": 1.77,
   "reaction_energy": 1.44,
   "error": 0.03,
   "type": "[1,3] hydrogen shift"
  },
  {
   "product": "CC(S)N(CBr)C(F)=S",
   "barrier": 2.13,
   "reaction_energy": -0.62,
   "error": 0.03
  },
  {
   "product": "[CH2-][S+](Br)/C(F)=N/C(C)S",
   "barrier": 2.57,
   "reaction_energy": 1.18,
   "error": 0.03
  },
  {
   "product": "C/C=N/C/[S+]=C(/F)Br.[SH-]",
   "barrier": 3.31,
   "reaction_energy": 2.97,
   "error": 0.09
  }
 ]
}

---

{
 "reactant": "CC[C@H]1N[C@@]2(F)C[C@@H]12",
 "reactions_ev": [
  {
   "product": "CC/C=C\\CC(=N)F",
   "barrier": 1.53,
   "reaction_energy": -1.38,
   "error": 0.02
  },
  {
   "product": "C/C=C/[C@@H]1C[C@@]1(N)F",
   "barrier": 3.46,
   "reaction_energy": -0.77,
   "error": 0.03
  }
 ]
}

---

{
 "reactant": "C[C@H]1[C@@H]2CN=C=C[C@]12C",
 "reactions_ev": [
  {
   "product": "C=CC(C)/C(C)=C/C#N",
   "barrier": 0.81,
   "reaction_energy": -2.07,
   "error": 0.03
  },
  {
   "product": "C#CN=C.CC1=CC1C",
   "barrier": 2.94,
   "reaction_energy": 2.3,
   "error": 0.03,
   "type": "retro-[4+2] cycloaddition"
  }
 ]
}

---

{
 "reactant": "COC(C)(C)/C(C)=C(/C)CO",
 "reactions_ev": [
  {
   "product": "COC(C)(C)[C@H](C)[C@]1(C)CO1",
   "barrier": 3.05,
   "reaction_energy": 0.37,
   "error": 0.02
  },
  {
   "product": "COC(C)(C)[C@H]1C[C@@]1(C)CO",
   "barrier": 3.2,
   "reaction_energy": 0.13,
   "error": 0.02
  },
  {
   "product": "C.CO/C(C)=C(C)\\C(C)=C/O",
   "barrier": 3.62,
   "reaction_energy": 0.4,
   "error": 0.02,
   "type": "loss of methane"
  },
  {
   "product": "COC/C(C)=C(/C)C(C)(C)O",
   "barrier": 3.62,
   "reaction_energy": -0.09,
   "error": 0.02
  },
  {
   "product": "C/C=C(\\C)C(C)(C)OC.C=O",
   "barrier": 3.73,
   "reaction_energy": 0.71,
   "error": 0.02,
   "type": "loss of formaldehyde"
  }
 ]
}

---

{
 "reactant": "F[C@H]1N[C@@H]2C[C@H]1N2",
 "reactions_ev": [
  {
   "product": "C=CC(F)NC=N",
   "barrier": 1.92,
   "reaction_energy": -0.57,
   "error": 0.02
  },
  {
   "product": "C1=N[C@@H]2C[C@H]1N2.F",
   "barrier": 2.0,
   "reaction_energy": 0.88,
   "error": 0.02,
   "type": "loss of hydrogen fluoride"
  },
  {
   "product": "C=CNC(F)C=N",
   "barrier": 2.38,
   "reaction_energy": -0.3,
   "error": 0.09
  },
  {
   "product": "N[C@H](F)[C@H]1CC=N1",
   "barrier": 2.41,
   "reaction_energy": -0.17,
   "error": 0.02
  },
  {
   "product": "N[C@@H]1CC=N[C@@H]1F",
   "barrier": 2.62,
   "reaction_energy": -0.96,
   "error": 0.02
  }
 ]
}

---

{
 "reactant": "CC(O)(O)C(O)CN",
 "reactions_ev": [
  {
   "product": "CC(=O)C(O)CN.O",
   "barrier": 2.1,
   "reaction_energy": 0.39,
   "error": 0.02,
   "type": "loss of water"
  },
  {
   "product": "C=C(O)C(O)CN.O",
   "barrier": 2.8,
   "reaction_energy": 0.83,
   "error": 0.02,
   "type": "loss of water"
  },
  {
   "product": "CC(O)(O)[C-](O)C[NH3+]",
   "barrier": 2.99,
   "reaction_energy": 2.83,
   "error": 0.02,
   "type": "[1,3] hydrogen shift"
  },
  {
   "product": "C/C(O)=C(/O)CN.O",
   "barrier": 3.23,
   "reaction_energy": 0.7,
   "error": 0.02,
   "type": "loss of water"
  },
  {
   "product": "C.NCC(O)C(=O)O",
   "barrier": 3.5,
   "reaction_energy": -0.06,
   "error": 0.03,
   "type": "loss of methane"
  },
  {
   "product": "CC(O)(O)C(O)C=N.[H][H]",
   "barrier": 4.4,
   "reaction_energy": 1.33,
   "error": 0.02,
   "type": "loss of hydrogen"
  },
  {
   "product": "C=N.CC(O)(O)CO",
   "barrier": 4.93,
   "reaction_energy": 1.06,
   "error": 0.02
  }
 ]
}

---

{
 "reactant": "CNNN(O)C=O",
 "reactions_ev": [
  {
   "product": "CN=N.O/C=N/O",
   "barrier": 0.81,
   "reaction_energy": 0.07,
   "error": 0.02
  },
  {
   "product": "CN=N.O=CNO",
   "barrier": 1.28,
   "reaction_energy": -0.15,
   "error": 0.02
  },
  {
   "product": "CN=N.O/C=N\\O",
   "barrier": 1.34,
   "reaction_energy": -0.11,
   "error": 0.02
  },
  {
   "product": "C[NH+]=N.[O-]/C=N/O",
   "barrier": 1.74,
   "reaction_energy": 1.16,
   "error": 0.09,
   "type": "dissociation"
  },
  {
   "product": "CNC=O.N=NO",
   "barrier": 1.81,
   "reaction_energy": -1.17,
   "error": 0.02
  }
 ]
}

---

{
 "reactant": "[BH3-][O+]=S(C)(=O)C=N",
 "reactions_ev": [
  {
   "product": "BOS(C)(=O)=CN",
   "barrier": 1.2,
   "reaction_energy": -0.21,
   "error": 0.02,
   "type": "[1,5] hydrogen shift"
  }
 ]
}

---

{
 "reactant": "C/C=C1\\O[C@H](C)CS[C@H]1O",
 "reactions_ev": [
  {
   "product": "C/C=C(/C=O)OC(C)CS",
   "barrier": 2.0,
   "reaction_energy": 0.28,
   "error": 0.03
  },
  {
   "product": "CC/C(=C\\O)OC(C)C=S",
   "barrier": 2.41,
   "reaction_energy": 0.88,
   "error": 0.03
  }
 ]
}

---

{
 "reactant": "CC(C)(CO)C(=O)Br",
 "reactions_ev": [
  {
   "product": "Br.CC1(C)COC1=O",
   "barrier": 1.35,
   "reaction_energy": 0.57,
   "error": 0.03,
   "type": "loss of hydrogen bromide"
  },
  {
   "product": "C=O.CC(C)=C(O)Br",
   "barrier": 1.98,
   "reaction_energy": 1.71,
   "error": 0.02,
   "type": "loss of formaldehyde"
  },
  {
   "product": "Br.CC(C)=CO.[C-]#[O+]",
   "barrier": 2.31,
   "reaction_energy": 1.23,
   "error": 0.03
  },
  {
   "product": "CC1(C)COC1(O)Br",
   "barrier": 2.53,
   "reaction_energy": 0.78,
   "error": 0.02
  }
 ]
}

---

{
 "reactant": "CCC(C)(C)[C@H](C)[C@H](C)S",
 "reactions_ev": [
  {
   "product": "C/C=C(/C)C(C)(C)CC.S",
   "barrier": 2.87,
   "reaction_energy": 0.86,
   "error": 0.03,
   "type": "loss of hydrogen sulfide"
  },
  {
   "product": "C.CCC(C)(C)C(C)C=S",
   "barrier": 3.86,
   "reaction_energy": 0.69,
   "error": 0.09,
   "type": "loss of methane"
  },
  {
   "product": "C.CC/C(C)=C(\\C)C(C)S",
   "barrier": 4.81,
   "reaction_energy": 0.62,
   "error": 0.03,
   "type": "loss of methane"
  }
 ]
}

---

{
 "reactant": "CC(C#N)/C(=C\\SN)N(C)O",
 "reactions_ev": [
  {
   "product": "C/C(C#N)=C(\\C=S)N(C)O.N",
   "barrier": 1.84,
   "reaction_energy": 0.51,
   "error": 0.03,
   "type": "loss of ammonia"
  },
  {
   "product": "C=N/C(=C/SN)C(C)C#N.O",
   "barrier": 2.4,
   "reaction_energy": -0.93,
   "error": 0.09,
   "type": "loss of water"
  },
  {
   "product": "CC1C(=N)ON(C)/C1=C/SN",
   "barrier": 2.6,
   "reaction_energy": -0.21,
   "error": 0.03
  },
  {
   "product": "CC(=C=N)/C(=C\\SN)N(C)O",
   "barrier": 4.05,
   "reaction_energy": 1.09,
   "error": 0.03
  },
  {
   "product": "CC1C(=N)CN(O)/C1=C/SN",
   "barrier": 4.15,
   "reaction_energy": -0.1,
   "error": 0.04
  }
 ]
}